Computed reactions, easiest found (electronic energies, gas phase; relative to separate molecules; machine-learned potential, ±0.6 kcal/mol)

C#N.C=CS(C)(=O)=O

| product | barrier (kcal/mol) | reaction energy (kcal/mol) |
|---|---|---|
| CS1(=O)=CCN=CO1 | 45.2 | 27.3 |
| CS(=O)(O)=CCC#N | 48.1 | 13.3 |
| C=CS(=C)(=O)OC=N | 55.4 | 39.6 |
| C=C=S(C)(=O)OC=N | 58.8 | 51.8 |
| CC=S(C)(=O)OC#N | 88.3 | 29.1 |